Computed reactions and their energies (gas phase, no zero-point energy; relative to separate molecules; products apart, ions in contact; closed-shell steps only)

**CC(S)N(C)P.Cl/C=C/C1CC1**
  C[C@@H](S[C@H](Cl)CC1CC1)N(C)P   ΔE -99 ± 4 kJ/mol
  C[C@@H](S[C@@H](Cl)CC1CC1)N(C)P   ΔE -93 ± 4 kJ/mol

**C/C(N)=N\NC(F)BO**
  C/C(N)=N\N=C/BO.F   ΔE +6 ± 3 kJ/mol
  CC(=N)NNC(F)BO   ΔE +7 ± 3 kJ/mol
  C.N=C=NNC(F)BO   ΔE +126 ± 3 kJ/mol

**C#C/N=N\CC(C)C**
  C=C=N/N=C/C(C)C   ΔE -100 ± 2 kJ/mol
  C#CCC(C)C.N#N   ΔE -281 ± 2 kJ/mol
  C=C1N=NCC1(C)C   ΔE -201 ± 2 kJ/mol

**C=C1CC1C#N.S=CC#CCl**
  N#C[C@@H]1C[C@]12CC(Cl)=C=CS2   ΔE -168 ± 3 kJ/mol
  N#C[C@@H]1C[C@H]1CC(Cl)=C=C=S   ΔE -211 ± 3 kJ/mol
  C=C1CC1C(=N)C(Cl)=C=C=S   ΔE -94 ± 3 kJ/mol

**CCC(C[SiH3])OC(C)(C)Cl**
  C=CCC.CC(C)(Cl)O[SiH3]   ΔE -12 ± 3 kJ/mol
  CC(C)(O)Cl.CC/C=C/[SiH3]   ΔE +65 ± 3 kJ/mol
  C=C(C)Cl.CCC(O)C[SiH3]   ΔE +92 ± 3 kJ/mol

**CN/C=C(/C)NOC**
  C/N=C/C(C)=N.CO   ΔE -119 ± 2 kJ/mol

**NCCCCOS(=O)(=O)O**
  NCCCC[OH+]S(=O)(=O)[O-]   ΔE +93 ± 3 kJ/mol
  C1CC[NH2+]C1.O=S(=O)([O-])O   ΔE -45 ± 3 kJ/mol
  C=CCCOS(=O)(=O)O.N   ΔE +94 ± 3 kJ/mol
  C=N.CCCOS(=O)(=O)O   ΔE +120 ± 3 kJ/mol

**OP1C=NOCC1**
  C=C.O=N/C=P/O   ΔE +192 ± 2 kJ/mol
  C#N.OP1CCO1   ΔE -109 ± 2 kJ/mol
  C=C.O=N/C=P\O   ΔE +178 ± 9 kJ/mol
  C=NOCCP=O   ΔE +57 ± 2 kJ/mol
  CCO/N=C\P=O   ΔE +56 ± 2 kJ/mol
  N=CP(O)CC=O   ΔE -111 ± 2 kJ/mol
  OP1#CNOCC1   ΔE +135 ± 2 kJ/mol
  C=CP(O)CN=O   ΔE +87 ± 2 kJ/mol

**C=C[C@@]1(C)C(=O)[C@@H]1C**
  C=C/C(C)=C/C.[C-]#[O+]   ΔE -93 ± 1 kJ/mol

**CC(=N)NC=C=O**
  Cc1[nH]c([O-])c[nH+]1   ΔE -88 ± 2 kJ/mol
  CC#N.O=C1CN1   ΔE +81 ± 2 kJ/mol

**N#Cc1ccc(CCCCN)cc1**
  C=N.CCCc1ccc(C#N)cc1   ΔE +89 ± 4 kJ/mol

**[BH3-][O+]1CC1C1CCC1**
  BOCCC1CCC1   ΔE -241 ± 2 kJ/mol
  BOC(C)C1CCC1   ΔE -258 ± 2 kJ/mol